Computed reactions and their energies (electronic energies, gas phase; products apart; from a machine-learned potential, ±0.5 kcal/mol)

reactant: C[C@H](S)[C@:1](F)([CH3:2])[Cl:3]
product: CC(S)[C:1](F)=[CH2:2].[ClH:3]
bonds: broken C1–Cl3, C2–H4; formed Cl3–H4
reaction energy: 22.3 kcal/mol

reactant: C[C@H:1]([SH:2])[C@@:3](C)(F)[Cl:4]
product: C[C@H:1]([C@:3](C)(F)[SH:2])[Cl:4]
bonds: broken C1–S2, C3–Cl4; formed C1–Cl4, S2–C3
reaction energy: 2.4 kcal/mol

reactant: C[C@H:1](S)[C@@:2](C)(F)[Cl:3]
product: C/[C:1](S)=[C:2](\C)F.[ClH:3]
bonds: broken C1–H4, C2–Cl3; formed Cl3–H4
reaction energy: 18.9 kcal/mol

reactant: C[C@H](S)[C@@:1](Cl)([CH3:2])[F:3]
product: CC(S)[C:1](Cl)=[CH2:2].[FH:3]
bonds: broken C1–F3, C2–H4; formed F3–H4
reaction energy: 18.2 kcal/mol

reactant: C[C@@:4](F)([C@H:2]([CH3:1])[SH:3])[Cl:5]
product: C[C:4](F)([CH3:1])[CH:2]=[S:3].[ClH:5]
bonds: broken C1–C2, S3–H6, C4–Cl5; formed C1–C4, Cl5–H6
reaction energy: 18.5 kcal/mol

reactant: C[C@H:1](S)[C@:2](C)(Cl)[F:3]
product: C/[C:1](S)=[C:2](/C)Cl.[FH:3]
bonds: broken C1–H4, C2–F3; formed F3–H4
reaction energy: 14.4 kcal/mol

reactant: CC(C)[C@@H]([SiH3])[C@@:2](CO)([O:1]C)[OH:3]
product: CC(C)C([SiH3])[C:2](CO)=[O:3].C[OH:1]
bonds: broken O1–C2, O3–H4; formed O1–H4
reaction energy: 4.7 kcal/mol